Computed activation energies (gas phase, no zero-point energy; closed-shell steps only; machine-learned potential)

Reactions of C[C@H]1[C@H](F)SCON1C

| product | barrier (kcal/mol) | kind |
|---|---|---|
| C=N[C@@H](C)[C@H](F)SCO | 58.9 ± 0.6 |  |
| CC1=CSCON1C.F | 60.9 ± 0.7 | loss of hydrogen fluoride |
| C/C(=C\F)N(C)OCS | 79.3 ± 2.1 |  |
| C[C@H]1[C@H](F)S[C@H](O)N1C | 88.6 ± 2.1 |  |